Calculated reaction energies (gas phase, electronic energies; products apart; closed-shell steps only; ±0.5 kcal/mol)

reactant: C[CH:1]1C(OP)=C[CH2:2]1
product: C/[CH:1]=C(/C=[CH2:2])OP
bonds: broken C1–C2
reaction energy: -7.2 kcal/mol

reactant: CC1C[CH:1]=C1O[PH2:2]
product: CC1C[CH2:1]/C1=[O+]\[PH-:2]
bonds: broken P2–H3; formed C1–H3
reaction energy: 28.1 kcal/mol

reactant: CC1C[CH:1]=C1[O:2][PH2:3]
product: C[C@H]1C[C@H:1]([PH2:3])C1=[O:2]
bonds: broken O2–P3; formed C1–P3
reaction energy: -10.7 kcal/mol

* * *

reactant: CC(C)(C[SH:1])[CH2:2][NH:3][OH:4]
product: CC(C)(C[SH:1])[CH:2]=[NH:3].[OH2:4]
bonds: broken S1–H5, C2–H6, N3–O4; formed S1–H6, O4–H5
reaction energy: -25.3 kcal/mol

reactant: C[C:1](C)(CNO)[CH2:2][SH:3]
product: C[CH:1](C)CNO.[CH2:2]=[S:3]
bonds: broken C1–C2, S3–H4; formed C1–H4
reaction energy: 28.2 kcal/mol

reactant: C[C:2](CNO)([CH3:1])[CH2:3][SH:4]
product: C[C:2](CNO)([CH2:3][CH3:1])[SH:4]
bonds: broken C1–C2, C3–S4; formed C1–C3, C2–S4
reaction energy: 0.6 kcal/mol

reactant: C[C:1](C)([CH2:2][SH:3])[CH2:4]NO
product: C[C:1](C)([CH2:2][CH2:4]NO)[SH:3]
bonds: broken C1–C4, C2–S3; formed C1–S3, C2–C4
reaction energy: 0.4 kcal/mol

* * *

reactant: NO[CH:1]([NH2:2])[F:3]
product: NO[CH:1]=[NH:2].[FH:3]
bonds: broken C1–F3, N2–H4; formed F3–H4
reaction energy: 12.2 kcal/mol

reactant: N[O:1][CH:2](F)[NH2:3]
product: F[CH:2]=[NH:3].N[OH:1]
bonds: broken O1–C2, N3–H4; formed O1–H4
reaction energy: 20.1 kcal/mol

* * *

reactant: C[C@H](CN)[CH2:3][C@H]([BH2:1])[NH2:2]
product: C[C@H](CN)[C@@H:3]1[C@@H]([NH3+:2])[BH2-:1]1
bonds: broken C3–H4; formed B1–C3, N2–H4
reaction energy: 24.1 kcal/mol